Calculated reaction energies (gas phase, no zero-point energy; products apart, ions in contact; closed-shell steps only; machine-learned potential, ±3 kJ/mol)

From SC1=C=CCN=C1Cl

| product | reaction energy (kJ/mol) | kind |
|---|---|---|
| S=C1C=CCN=C1Cl | -199 | [1,3] hydrogen shift |
| C#C/C(S)=C(/Cl)N=C | -5 | ring opening |
| C=CC#CS.N#CCl | 35 | retro-[4+2] cycloaddition |
| SC1=C(Cl)NCC#C1 | 91 | [1,5] hydrogen shift |

From CC1CCSC(=O)C1=O

| product | reaction energy (kJ/mol) | kind |
|---|---|---|
| CC(CC=S)C(=O)C=O | 104 |  |
| CC(CC=S)C(O)=C=O | 183 |  |
| C=CC(C)C(=O)C(O)=S | 71 |  |
| CC1=C(O)C(=O)SCC1 | -23 | [1,3] hydrogen shift |
| C/C=C/CSC(=O)C=O | 80 |  |

From C/C(Cl)=C(\F)C(C)Br

| product | reaction energy (kJ/mol) | kind |
|---|---|---|
| Br.C=C(Cl)/C(F)=C/C | 77 | loss of hydrogen bromide |
| Br.C=C/C(F)=C(/C)Cl | 77 | loss of hydrogen bromide |
| Br.C=C(Cl)/C(F)=C\C | 98 | loss of hydrogen bromide |
| C/C(Cl)=C(\F)CCBr | 1 |  |
| CC(Cl)=C=C(C)Br.F | 106 | loss of hydrogen fluoride |
| C=C=C(F)C(C)Br.Cl | 144 | loss of hydrogen chloride |

From CC/C=C(\F)C(C)C(=N)O

| product | reaction energy (kJ/mol) | kind |
|---|---|---|
| CC/C=C(\F)C(C)C(N)=O | -50 | [1,3] hydrogen shift |
| C/C=C(\F)CCC.N=C=O | 15 | loss of isocyanic acid |
| CC/C=C(\F)C(C)C#N.O | 41 | loss of water |

From CNC(O)C(=O)COC

| product | reaction energy (kJ/mol) | kind |
|---|---|---|
| CN.COCC(=O)C=O | 85 | loss of methylamine |
| C/N=C/C(=O)COC.O | 48 | loss of water |
| C=N.COC/C(O)=C\O | 135 |  |
| CNC(O)/C(O)=C\OC | 35 | [1,3] hydrogen shift |
| CN/C(O)=C(\O)COC | 33 | [1,3] hydrogen shift |

From CC(C)(C)C1C=C[NH+]=C1F

| product | reaction energy (kJ/mol) | kind |
|---|---|---|
| CC(C)(C)C1(F)C=CC=[NH+]1 | -7 | [1,5] shift of a group |
| CC(C)CC1C=C[NH+]=C1F | 12 |  |
| CC1(C)C[C@@]2(F)[NH+]=CC[C@@H]12 | -8 |  |
| C[C+](C)C.FC1=NCC=C1 | 117 |  |
| CC(C)(C)C1C#[N+]C=C1.F | 303 | loss of hydrogen fluoride |